Calculated reactions (gas phase, no zero-point energy; relative to separate molecules; closed-shell steps only; from a machine-learned potential)

reaction, barrier (kcal/mol)
O=C=C(F)NO.O=C=CCCCl>>N=C(F)C(=O)C(CCCl)C(=O)O  13.3 ± 0.8
BN1SC1F.C#C/C(CC)=N\N1OO1>>C#C[C@@H](CC)N(BN1S[C@@H]1F)N1OO1  19.5 ± 1.0
BN1SC1F.C#C/C(CC)=N\N1OO1>>C=C1[BH-](N2SC2F)[N+]2(N=C1CC)OO2  31.5 ± 1.0
BN1SC1F.C#C/C(CC)=N\N1OO1>>BN([S-])C(F)C=C=C(CC)N=[N+]1OO1  36.5 ± 2.4
BN1SC1F.C#C/C(CC)=N\N1OO1>>C=C=C(CC)N(BN1SC1F)N1OO1  38.1 ± 1.0
CC1(C)OBC=C1O>>CC1(C)OBCC1=O  66.2 ± 0.6
CC1(C)OBC=C1O>>C=C(C)/C(O)=C\BO  74.1 ± 0.6
CC1(C)OBC=C1O>>CC(C)OBC=C=O  87.2 ± 0.6
CCS[Si@@H](S)[C@H](C)O>>CC[SH+][SiH]([S-])C(C)O  31.5 ± 0.6
CCS[Si@@H](S)[C@H](C)O>>CCS[Si](O)(S)CC  52.0 ± 0.6
CCS[Si@@H](S)[C@H](C)O>>CC[SH+][Si-](S)C(C)O  64.7 ± 0.6
CCS[Si@@H](S)[C@H](C)O>>C=C[SiH](S)SCC.O  67.6 ± 0.6
C/C=N/[C@@H](C)S[C@H](C)[C@@H](C)O>>C/C=N/CC.CC(=S)C(C)O  38.7 ± 0.8
C/C=N/[C@@H](C)S[C@H](C)[C@@H](C)O>>C/C=N/C(C)S/C(C)=C/C.O  73.5 ± 0.8
C/C=N/[C@@H](C)S[C@H](C)[C@@H](C)O>>C.C/C=N/[C@@H](C)S[C@H](C)C=O  97.6 ± 0.8
C=NC1(C)COC1>>C=NC(=C)C.C=O  68.9 ± 0.5
C=NC1(C)COC1>>C=N.CC1=COC1  69.6 ± 0.5
C=NC1(C)COC1>>C=NCC1(C)CO1  86.3 ± 2.1